Computed reactions, easiest found (electronic energies, gas phase; products apart)

reactant: F[C@H]1N[C@H]2N[C@@H]1[SiH2]2
product: F[C@H]1NC=[NH+][C@@H]1[SiH2-]
barrier: 23.1 ± 0.5 kcal/mol
reaction energy: 13.8 ± 0.5 kcal/mol

reactant: F[C@H]1N[C@H]2N[C@@H]1[SiH2]2
product: F[C@@H]1C=[NH+][C@@H]([SiH2-])N1
barrier: 32.8 ± 0.5 kcal/mol
reaction energy: 28.8 ± 0.5 kcal/mol

reactant: F[C@H]1N[C@H]2N[C@@H]1[SiH2]2
product: N=CC(F)NC=[SiH2]
barrier: 43.5 ± 0.5 kcal/mol
reaction energy: 13.2 ± 0.5 kcal/mol

reactant: F[C@H]1N[C@H]2N[C@@H]1[SiH2]2
product: C1=N[C@H]2N[C@@H]1[SiH2]2.F
barrier: 46.1 ± 0.5 kcal/mol
reaction energy: 12.2 ± 0.5 kcal/mol

reactant: F[C@H]1N[C@H]2N[C@@H]1[SiH2]2
product: N[C@@H]1[SiH2]C=N[C@@H]1F
barrier: 56.2 ± 0.5 kcal/mol
reaction energy: -19.1 ± 0.5 kcal/mol

reactant: C[C@]1(O)OCS[C@@H]1O
product: CC(=O)C(O)SCO
barrier: 44.4 ± 0.6 kcal/mol
reaction energy: 4.5 ± 0.6 kcal/mol

reactant: C[C@]1(O)OCS[C@@H]1O
product: CC(O)(C=O)OCS
barrier: 47.6 ± 0.6 kcal/mol
reaction energy: 11.3 ± 0.6 kcal/mol

reactant: C[C@]1(O)OCS[C@@H]1O
product: C=C1OCSC1O.O
barrier: 71.3 ± 0.6 kcal/mol
reaction energy: 23.4 ± 0.6 kcal/mol

reactant: C[C@]1(O)OCS[C@@H]1O
product: CC(O)(C=[OH+])OC[S-]
barrier: 73.3 ± 2.1 kcal/mol
reaction energy: 69.4 ± 2.1 kcal/mol

reactant: C[C@]1(O)OCS[C@@H]1O
product: CC1=C(O)SCO1.O
barrier: 73.7 ± 0.6 kcal/mol
reaction energy: 26.3 ± 0.6 kcal/mol